Easiest reactions found, calculated (gas phase, no zero-point energy; relative to separate molecules; closed-shell steps only; machine-learned potential, ±4 kJ/mol)

product, barrier, reaction energy (kJ/mol)

Reactions of CON1CC1C.CSC1=CNC1
C=CN(CC1(SC)CNC1)OC	289	-127